Calculated reaction energies (gas phase, no zero-point energy; reactants and products apart; closed-shell steps only; machine-learned potential)

Reactant: C/N=C/N1C(N)CC1(C)C
Product: CN/C=N/C(C)(C)CC=N
Reaction energy: -3.1 ± 0.7 kcal/mol

Reactant: C/N=C/N1C(N)CC1(C)C
Product: C=C(C)CC(N)/N=C\NC
Reaction energy: +2.7 ± 0.7 kcal/mol

Reactant: C/N=C/N1C(N)CC1(C)C
Product: C/N=C/N=C(C)C.C=CN
Reaction energy: +20.9 ± 0.7 kcal/mol

Reactant: C/N=C/N1C(N)CC1(C)C
Product: CN[C@@H]1N[C@H]2CC(C)(C)N12
Reaction energy: +26.0 ± 0.7 kcal/mol

Reactant: C/N=C/N1C(N)CC1(C)C
Product: C/N=C/NC(C)(C)CC=N
Reaction energy: -2.2 ± 0.7 kcal/mol

Reactant: C/N=C/N1C(N)CC1(C)C
Product: C/N=C/N1C=CC1(C)C.N
Reaction energy: +30.6 ± 0.7 kcal/mol

Reactant: C/N=C/N1C(N)CC1(C)C
Product: C/N=C/N(C=N)C(C)(C)C
Reaction energy: -4.1 ± 0.7 kcal/mol

Reactant: FC1(Cl)CC#[N+][N-]1
Product: C=C=N/N=C(/F)Cl
Reaction energy: -47.3 ± 2.1 kcal/mol

Reactant: FC1(Cl)CC#[N+][N-]1
Product: [C-]#[N+]N1CC1(F)Cl
Reaction energy: -23.5 ± 2.1 kcal/mol

Reactant: FC1(Cl)CC#[N+][N-]1
Product: FC1(Cl)C=C=NN1
Reaction energy: -9.0 ± 2.1 kcal/mol

Reactant: CN(CF)OC(=O)C#N
Product: C=NCF.N#CC(=O)O
Reaction energy: -20.6 ± 0.6 kcal/mol

Reactant: CN(CF)OC(=O)C#N
Product: C/N=C\F.N#CC(=O)O
Reaction energy: -26.2 ± 0.6 kcal/mol

Reactant: CN(CF)OC(=O)C#N
Product: C/N=C/F.N#CC(=O)O
Reaction energy: -25.4 ± 0.6 kcal/mol

Reactant: CN(CF)OC(=O)C#N
Product: C=NOC(=O)C#N.CF
Reaction energy: +18.2 ± 0.6 kcal/mol

Reactant: C=NC1CO/C(=C/C)C1
Product: C=C1OCC=NCC1C
Reaction energy: +2.9 ± 0.6 kcal/mol

Reactant: C=C/N=C\[Si@@H]1C[C@]1(C)OC
Product: COC1(C)CCC=NC=[SiH]1
Reaction energy: -9.1 ± 0.7 kcal/mol

Reactant: C=C/N=C\[Si@@H]1C[C@]1(C)OC
Product: CO[C@@]1(C)C[Si@]12CC=NC2
Reaction energy: -24.5 ± 0.7 kcal/mol

Reactant: CC(=N)C(O)P.[C-]#[N+]C(=S)OC
Product: CO/C(S)=N/C#[PH]C(O)C(C)=N
Reaction energy: +9.0 ± 0.8 kcal/mol

Reactant: CC(=N)C(O)P.[C-]#[N+]C(=S)OC
Product: CO/C(S)=N\C#[PH]C(O)C(C)=N
Reaction energy: +9.3 ± 0.8 kcal/mol

Reactant: C#C[C@@]1(C)C[Si@@]1(C)C(C)=C=O
Product: CC1=C=C[Si](C)(C(C)=C=O)C1
Reaction energy: -3.1 ± 0.8 kcal/mol

Reactant: C#C[C@@]1(C)C[Si@@]1(C)C(C)=C=O
Product: C#CC(=C)C/[Si](C)=C(\C)C=O
Reaction energy: +10.7 ± 0.8 kcal/mol

Reactant: C=CO/C(C)=N\NC
Product: C/N=N/[C@@]1(C)O[C@H]1C
Reaction energy: +4.2 ± 0.6 kcal/mol

Reactant: C=C(O)C1(Br)CC1
Product: C=C(O)C(=C)CBr
Reaction energy: -10.1 ± 0.5 kcal/mol

Reactant: C=C(O)C1(Br)CC1
Product: CC(=O)C1(Br)CC1
Reaction energy: -13.5 ± 0.5 kcal/mol

Reactant: C=C(O)C1(Br)CC1
Product: Br.C=C(O)C1=CC1
Reaction energy: +41.0 ± 0.5 kcal/mol

Reactant: C=C(O)C1(Br)CC1
Product: OC1(Br)CC12CC2
Reaction energy: +17.5 ± 0.5 kcal/mol

Reactant: C=C(O)C1(Br)CC1
Product: CCC1(Br)CC1=O
Reaction energy: +6.7 ± 0.5 kcal/mol

Reactant: C=C(O)C1(Br)CC1
Product: C#CC1(Br)CC1.O
Reaction energy: +31.8 ± 0.5 kcal/mol

Reactant: C=C[C@@H](C)[C@]1(OF)CS1
Product: C=C[C@@H](C)[C@]1(F)CSO1
Reaction energy: -63.6 ± 0.6 kcal/mol

Reactant: C=C[C@@H](C)[C@]1(OF)CS1
Product: C=CC(C)=C=O.C=S.F
Reaction energy: -44.3 ± 0.6 kcal/mol

Reactant: C=C[C@@H](C)[C@]1(OF)CS1
Product: C=C[C@@H](C)[C@]1(F)OCS1
Reaction energy: -73.0 ± 0.7 kcal/mol

Reactant: C=C(C)C1(C)N=C(N)CN1
Product: C=[NH+][C-](C)C(=C)C.N#CN
Reaction energy: +55.7 ± 0.8 kcal/mol

Reactant: C=C(C)C1(C)N=C(N)CN1
Product: C=C(C)C1(C)N=C(N)[CH-][NH2+]1
Reaction energy: +40.5 ± 0.7 kcal/mol

Reactant: C=C(C)C1(C)N=C(N)CN1
Product: C=C(C)/C(C)=N\CC(=N)N
Reaction energy: +9.8 ± 0.7 kcal/mol

Reactant: C=C(C)C1(C)N=C(N)CN1
Product: C=NC(C)(/N=C/N)C(=C)C
Reaction energy: +21.2 ± 0.7 kcal/mol

Reactant: C=C(C)C1(C)N=C(N)CN1
Product: C=C(C)C(C)(N=C=N)NC
Reaction energy: +21.0 ± 0.7 kcal/mol

Reactant: C[C@@]12C=CN[C@@H]1S2
Product: CC1=CC=[NH+]C1[S-]
Reaction energy: +12.3 ± 0.5 kcal/mol

Reactant: C[C@@]12C=CN[C@@H]1S2
Product: Cc1cc[nH]c1S
Reaction energy: -18.1 ± 0.5 kcal/mol

Reactant: C[C@@]12C=CN[C@@H]1S2
Product: CC1=CC=NC1S
Reaction energy: -2.4 ± 0.5 kcal/mol